Lowest calculated barriers found (gas phase, electronic energies; relative to separate molecules; from a machine-learned potential, ±2 kJ/mol)

reaction, barrier, reaction energy (kJ/mol)
CS.c1ccncc1>>CSC1C=CC=CN1,135,23
CS.c1ccncc1>>CSC1C=CNC=C1,215,15
CS.c1ccncc1>>CSC1C=CN=CC1,239,37
CS.c1ccncc1>>CSC1C=CC=NC1,247,47
CS.c1ccncc1>>CSC1CC=CC=N1,256,40
CS.c1ccncc1>>SCC1C=CCN=C1,291,43
CS.c1ccncc1>>SCC1C=CCC=N1,291,34